Isomers by computed energy, kcal/mol (electronic energies, gas phase; best shapes found; machine-learned potential, ±0.6 kcal/mol)

CS[C@@H]1CCS[C@@H](C)O1 < CS/C=C/CSC(C)O < C=CSCCC(O)SC < C=COC(CCS)SC < C=C[C@H](O[C@H](C)S)SC < COC(C)SCCC=S
0.0, 14.3, 15.2, 21.3, 22.8, 25.3

---

CC[Si@@H]1CN2CSP[C@]2(C)C1 < CCP1SCN2C[SiH2]CC21C < C=C1C[SiH2]CNCSP1CC < C=NC[SiH2]CC(C)=P(=S)CC < CCP1SC[NH+]2C[SiH2][CH-]C21C
0.0, 7.3, 18.9, 30.8, 65.9

---

C=C1OCC(O)(S)C1=C < C=C=C(C)OCC(=O)S < C=C1C(C)=[O+]CC1(O)[S-] < OC1(S)COC2=C1CC2
0.0, 14.6, 24.2, 25.1

---

CBC1=C(C)C/C1=C\C < CBC(C#CC)=C(C)C < C=C(C)C#CBCCC < C=C(C)C(BC)=C=CC
0.0, 3.2, 4.3, 4.9

---

CP1O[C@@H](F)C[C@@H]1P < CP(F)C(P)CC=O < CPC(P)CC(=O)F < CP(O)C(P)/C=C\F < C=P[C@@H](P)C[C@@H](O)F
0.0, 1.6, 10.8, 17.1, 31.9

---

CC1=CCP1C1(F)N=C1Cl < CC1=CCP1C1=C(Cl)N1F < C=C/C(C)=P/C1=C(Cl)N1F
0.0, 54.7, 56.4